Isomers by computed energy, kcal/mol (electronic energies, gas phase; best shapes found; ±0.6 kcal/mol)

isomer,energy
CC1=C(C)/C(=C/Cl)C1,0.0
C=C1CC(CCl)=C1C,2.3
C=C=C(C)C(=C)CCl,8.4
C#C/C(C)=C(\C)CCl,8.9
C#CC/C(=C/C)CCl,13.3
C=C1[C@]2(CCl)C[C@@]12C,27.0
CC1=CC(CCl)=C1C,34.7